Calculated reactions, lowest barriers found (gas phase, electronic energies; products apart)

Reactant: C=C1NO[C@@H](O)C[C@H]1S
Product: C[C@]12NO[C@@H](O)C[C@H]1S2
Barrier: 1.29 ± 0.03 eV
Reaction energy: -0.21 ± 0.03 eV

Reactant: C=C1NO[C@@H](O)C[C@H]1S
Product: C/C(=[NH+]/[O-])C(S)CC=O
Barrier: 1.95 ± 0.03 eV
Reaction energy: 0.06 ± 0.03 eV

Reactant: C=C1NO[C@@H](O)C[C@H]1S
Product: CC(=N)C(S)CC(=O)O
Barrier: 2.02 ± 0.03 eV
Reaction energy: -2.50 ± 0.03 eV

Reactant: C=C1NO[C@@H](O)C[C@H]1S
Product: C=C(NO)C(S)CC=O
Barrier: 2.58 ± 0.03 eV
Reaction energy: 0.28 ± 0.03 eV

Reactant: C=C1NO[C@@H](O)C[C@H]1S
Product: C=C(NO)C(S)/C=C/O
Barrier: 3.30 ± 0.03 eV
Reaction energy: 0.73 ± 0.03 eV

* * *

Reactant: C[C@@H]1C(Cl)=CO[C@@]1(C)F
Product: Cc1occ(Cl)c1C.F
Barrier: 2.17 ± 0.03 eV
Reaction energy: 0.14 ± 0.03 eV

Reactant: C[C@@H]1C(Cl)=CO[C@@]1(C)F
Product: C=C1OC=C(Cl)C1C.F
Barrier: 2.40 ± 0.03 eV
Reaction energy: 0.91 ± 0.03 eV

Reactant: C[C@@H]1C(Cl)=CO[C@@]1(C)F
Product: C[C@H]1[C@](C)(F)[C@@]1(Cl)C=O
Barrier: 2.62 ± 0.09 eV
Reaction energy: 0.84 ± 0.03 eV

Reactant: C[C@@H]1C(Cl)=CO[C@@]1(C)F
Product: C=C(F)C(C)/C(Cl)=C\O
Barrier: 2.79 ± 0.03 eV
Reaction energy: 0.88 ± 0.03 eV

Reactant: C[C@@H]1C(Cl)=CO[C@@]1(C)F
Product: C/C(=C(\Cl)C=O)C(C)F
Barrier: 3.30 ± 0.03 eV
Reaction energy: 0.33 ± 0.03 eV

Reactant: C[C@@H]1C(Cl)=CO[C@@]1(C)F
Product: C=C(F)[C@H](C)[C@@H](Cl)C=O
Barrier: 3.39 ± 0.03 eV
Reaction energy: 0.49 ± 0.03 eV

* * *

Reactant: C[C@@]1(Cl)[C@@H]2C[C@@]21Br
Product: CC1=C(Br)CC1Cl
Barrier: 1.52 ± 0.02 eV
Reaction energy: -1.11 ± 0.02 eV

Reactant: C[C@@]1(Cl)[C@@H]2C[C@@]21Br
Product: C=C(Br)/C=C(/C)Cl
Barrier: 1.99 ± 0.02 eV
Reaction energy: -1.22 ± 0.02 eV

Reactant: C[C@@]1(Cl)[C@@H]2C[C@@]21Br
Product: CC(Cl)(Br)C1=CC1
Barrier: 2.28 ± 0.09 eV
Reaction energy: 0.29 ± 0.02 eV

* * *

Reactant: CC1=CCCCC(O)C1=C=S
Product: CC1=C2C(=S)[C@@H]1CCC[C@@H]2O
Barrier: 1.88 ± 0.03 eV
Reaction energy: 1.00 ± 0.03 eV

Reactant: CC1=CCCCC(O)C1=C=S
Product: CC1=C(C=S)C(O)CCC=C1
Barrier: 3.02 ± 0.04 eV
Reaction energy: -0.25 ± 0.03 eV

Reactant: CC1=CCCCC(O)C1=C=S
Product: CCC/C=C(/C)C(=C=S)C=O
Barrier: 3.91 ± 0.03 eV
Reaction energy: 0.18 ± 0.03 eV

* * *

Reactant: C[C@@H](O)[Si@@]1(C)N=C1CN
Product: C[C@H]1O[Si@@]1(C)C(=N)CN
Barrier: 1.88 ± 0.03 eV
Reaction energy: -0.76 ± 0.03 eV

Reactant: C[C@@H](O)[Si@@]1(C)N=C1CN
Product: CC(O)/[Si](C)=N\[C]CN
Barrier: 2.15 ± 0.09 eV
Reaction energy: 0.86 ± 0.03 eV

Reactant: C[C@@H](O)[Si@@]1(C)N=C1CN
Product: C[C@@H](O)[Si@@]1(C)N/C1=C/N
Barrier: 3.30 ± 0.03 eV
Reaction energy: 0.17 ± 0.03 eV

* * *

Reactant: CCC/C(C)=C(C)\C=C/P
Product: CCCC1(C)PCC=C1C
Barrier: 1.97 ± 0.03 eV
Reaction energy: -1.03 ± 0.03 eV